Easiest reactions found, calculated (electronic energies, gas phase; reactants and products apart; from a machine-learned potential, ±0.8 kcal/mol)

C=C(C)CC(=O)OP(=O)(O)O.Cl

| product | barrier (kcal/mol) | reaction energy (kcal/mol) | kind |
|---|---|---|---|
| C=C(C)/C=C(/O)OP(=O)(O)O.Cl | 33 | 21 |  |
| C=C(C)CC(O)(Cl)OP(=O)(O)O | 34 | 2 | addition |
| CC(C)(Cl)CC(=O)OP(=O)(O)O | 34 | -20 | addition |
| CC(CCl)CC(=O)OP(=O)(O)O | 45 | -17 | addition |

C#N.CC(=O)OP(=O)(O)O

| product | barrier (kcal/mol) | reaction energy (kcal/mol) | kind |
|---|---|---|---|
| CC(=O)OP(=O)(O)OC=N | 16 | -4 | addition |
| C=C(OC=N)OP(=O)(O)O | 48 | 14 | addition |

C#N.CC(=O)OCC(=O)OP(=O)(O)O

| product | barrier (kcal/mol) | reaction energy (kcal/mol) | kind |
|---|---|---|---|
| CC(=O)OCC(=O)OP(=O)(O)OC=N | 18 | -2 | addition |

F.N#CCC(=O)OP(=O)(O)O

| product | barrier (kcal/mol) | reaction energy (kcal/mol) | kind |
|---|---|---|---|
| N#CCC(=O)OP(O)(O)(O)F | 10 | -4 | addition |
| N#CCC(O)(F)OP(=O)(O)O | 38 | -7 | addition |
| N=C(F)CC(=O)OP(=O)(O)O | 48 | -6 | addition |

F.O=C(CCF)OP(=O)(O)O

| product | barrier (kcal/mol) | reaction energy (kcal/mol) | kind |
|---|---|---|---|
| O=C(F)CCF.O=P(O)(O)O | 37 | 1 |  |
| O=P(O)(O)OC(O)(F)CCF | 39 | -4 | addition |

CC(=O)OP(=O)(O)O.S

| product | barrier (kcal/mol) | reaction energy (kcal/mol) | kind |
|---|---|---|---|
| CC(O)(S)OP(=O)(O)O | 42 | 2 | addition |
| CC(=O)S.O=P(O)(O)O | 43 | 2 |  |